Calculated reactions (gas phase, electronic energies; relative to separate molecules; ±0.8 kcal/mol)

reactant: CN(C)C=[C:1]=[O:2].c1c[cH:4]o[cH:3]1
product: CN(C)/C=[C:1]1\[O:2][C@@H:3]2C=C[C@H:4]1O2
bonds: formed C1-C4, O2-C3
barrier: 16 kcal/mol
reaction energy: -4 kcal/mol

reactant: CN(C)[CH:1]=C=O.c1c[cH:3]o[cH:2]1
product: CN(C)[C:1](=C=O)[CH:3]1C=C[CH2:2]O1
bonds: broken C1-H4; formed C1-C3, H4-C2
barrier: 52 kcal/mol
reaction energy: -6 kcal/mol

reactant: CN(C)[CH:1]=[C:2]=O.c1[cH:4][cH:3][cH:6][o:5]1
product: CN(C)[CH2:1][C:2](=O)[CH:4](C=[O:5])[C:3]#[CH:6]
bonds: broken C3-H7, O5-C6; formed C1-H7, C2-C4
barrier: 70 kcal/mol
reaction energy: 1 kcal/mol

* * *

reactant: FC(F)(F)C=[C:1]=[O:2].c1c[cH:4]o[cH:3]1
product: FC(F)(F)/C=[C:1]1/[O:2][C@@H:3]2C=C[C@H:4]1O2
bonds: formed C1-C4, O2-C3
barrier: 17 kcal/mol
reaction energy: 1 kcal/mol

reactant: O=[C:2]=[CH:1]C(F)(F)F.c1c[cH:4]o[cH:3]1
product: O=[C:2]1[C@H:1](C(F)(F)F)[C@H:4]2C=C[C@@H:3]1O2
bonds: formed C1-C4, C2-C3
barrier: 31 kcal/mol
reaction energy: -14 kcal/mol

reactant: O=[C:2]=[CH:1]C(F)(F)F.c1co[cH:3]c1
product: O=[C:2]([CH2:1]C(F)(F)F)[c:3]1ccco1
bonds: broken C3-H4; formed C1-H4, C2-C3
barrier: 50 kcal/mol
reaction energy: -33 kcal/mol

reactant: FC(F)(F)[CH:1]=C=[O:2].c1c[cH:3][cH:4]o1
product: FC(F)(F)[C:1]#C[O:2][CH:4]1OC=C[CH2:3]1
bonds: broken C1-H5; formed O2-C4, H5-C3
barrier: 52 kcal/mol
reaction energy: 31 kcal/mol

reactant: O=[C:2]=[CH:1]C(F)(F)F.c1c[cH:3]co1
product: O=[C:2]([CH2:1]C(F)(F)F)[c:3]1ccoc1
bonds: broken C3-H4; formed C1-H4, C2-C3
barrier: 52 kcal/mol
reaction energy: -32 kcal/mol